Isomers by computed energy, kcal/mol (gas phase, electronic energies; best shapes found; ±0.5 kcal/mol)

CO/C=C(/C(C)=O)C(C)C  0.0
CO[C@@H]1CC(=O)[C@H]1C(C)C  6.5
C=C(O)/C(=C/OC)C(C)C  13.6

C[C@@H](Cl)C[C@H]1CS1  0.0
CC(Cl)/C=C\CS  5.9
C/C=C\C(Cl)CS  6.3
SC/C=C\CCCl  7.2

C[Si@@H]1C[C@@]2(F)CCC[C@@]2(N)O1  0.0
C[Si@@H](O)C[C@@]1(F)CCC=C1N  3.4
C[Si@@H](O)C[C@@H](F)CCC=C=N  32.6

CC(C)(P)C(=O)O  0.0
CC(C)(C=O)PO  2.2
CC1(C)POC1O  16.0
CC(C)=C(O)OP  24.1
CC1(C)PC1(O)O  28.4
CC1(P)CC1(O)O  36.8

OC/N=C1\CC=CCC1  0.0
OCN[C@@]12CC=C[C@@H]1C2  15.4
C=CC1CC(=C)N1CO  26.8

C/C=C(/Cl)C1=CC[S+]2[BH2-]C12  0.0
C=C/C(Cl)=C1\CC[S+]2[BH2-]C12  0.2
ClC1=CCC12CC[S+]1[BH2-]C12  7.2
C=CC(Cl)C1=C[BH2-][S+]=CC1  13.1
ClC1=CC[S+]2[BH2-]C=C1CC2  15.7